Loss of hydrogen chloride, calculated reaction energy and barrier (gas phase, electronic energies; products apart; closed-shell steps only; ±0.6 kcal/mol)

reaction energy, barrier in kcal/mol
OC1(Cl)PNN=C1F>>Cl.O=c1[pH][nH]nc1F  4  26
CC(CCCl)NC#CCl>>C=CC(C)NC#CCl.Cl  20  63
C=C(O)[C@@H](O)[C@@H](C)Cl>>C=CC(O)C(=C)O.Cl  21  53
NCC(O)PCl>>Cl.NCC(O)=P  28  61
C=NCC(C)(Cl)CCBr>>C=NC/C(C)=C\CBr.Cl  20  54
CC(Cl)(CN)COCl>>C/C(=C/OCl)CN.Cl  21  53
CC/C(Cl)=C/C(=O)O>>CC=C=CC(=O)O.Cl  28  76
C=NCC(C)(Cl)CCBr>>C=N/C=C(/C)CCBr.Cl  14  51
CC(Cl)(CN)COCl>>C=C(CN)COCl.Cl  23  58
CC1=CCCOC1CCl>>C=C1OCCC=C1C.Cl  11  59